Computed reactions and their energies (gas phase, electronic energies; from a machine-learned potential, ±9 kJ/mol)

{"reactant": "C[C@]1(N=S)C[C@@]1(N)O", "reactions_kj_mol": [{"product": "C/C(CC(N)=O)=[NH+]\\[S-]", "reaction_energy": -193}, {"product": "C/C(CC(N)=O)=N/S", "reaction_energy": -209}]}